Loss of methanethiol, calculated (gas phase, electronic energies; products apart; closed-shell steps only)

barrier, reaction energy in kcal/mol
- C=NC(C)SC → C=CN=C.CS: 62.9 ± 0.5, 22.9 ± 0.4
- CSN(C)/C=C(\C)Cl → C=C(Cl)/C=N/C.CS: 42.9 ± 2.1, 9.6 ± 0.6
- COC(S)C#N → CS.N#CC=O: 75.9 ± 0.4, 8.8 ± 0.4
- C/C=C(\CC(C)=C=N)SC → CC=C=CC(C)=C=N.CS: 86.9 ± 0.7, 31.8 ± 0.7
- C=CC(S)(CS)CCl → C=CC(=S)CCl.CS: 69.0 ± 2.1, 18.6 ± 0.6
- CS[C@]1(N)[C@@H](C)[C@@H]1O → CS.C[C@@H]1C(=N)[C@H]1O: 57.3 ± 0.6, 35.8 ± 0.6